Isomers by computed energy, kcal/mol (electronic energies, gas phase; best shapes found; from a machine-learned potential, ±0.5 kcal/mol)

C=C(C=O)N=C=S < CC(=C=O)N=C=S < CC12C(=O)N1C2=S < C=C(C#[O+])/N=C/[S-] < CC#COSC#N
0.0, 8.4, 40.0, 52.8, 61.9

---

C[C@H]1CC(=N)C(=N)[C@@H]1C < C[C@H]1C[C@]2(N)C[C@H]1C2=N < CC(C)C1CC(=N)C1=N
0.0, 17.2, 21.9